[1,3] hydrogen shift, calculated (gas phase, no zero-point energy; closed-shell steps only; from a machine-learned potential, ±0.6 kcal/mol)

barrier in kcal/mol
C=C(CN=O)OCCC>>C=C(/C=N\O)OCCC  65
C[C@@H]1C(=O)C(C)(C)[C@@H](N)C1=S>>CC1=C(O)C(C)(C)C(N)C1=S  68
COCN=C(C)C>>CO/C=N/C(C)C  76
CO[C@@H](C=N)C[C@@H](N)F>>CO/C(=C/N)CC(N)F  76
O=C1CCCC1(O)Cl>>OC1=CCCC1(O)Cl  80
C/C=C\OC1OC(C)=CC1=O>>C=C1C=C([O-])C(O/C=C\C)[OH+]1  84